Computed barriers and reaction energies (gas phase, no zero-point energy; products apart; ±0.6 kcal/mol)

CC1=C=CC[CH:1]([NH2:2])[S:3]1 → CC(=C=CC[CH:1]=[NH:2])[SH:3] (rearrangement): broken C1–S3, N2–H4; formed S3–H4; barrier 29.5 kcal/mol   reaction energy -2.0 kcal/mol

C[C:1]1=C=C[CH2:2][CH:3](N)[S:4]1 → C[C:1]#CC=[CH2:2].N[CH:3]=[S:4] (retro-[4+2] cycloaddition): broken C1–S4, C2–C3; barrier 35.0 kcal/mol   reaction energy 6.7 kcal/mol

CC1=C=[CH:1][CH2:2][CH:3](N)[S:4]1 → CC(C#[CH:1])=[S:4].N[CH:3]=[CH2:2] (retro-[4+2] cycloaddition): broken C1–C2, C3–S4; barrier 37.9 kcal/mol   reaction energy 22.1 kcal/mol

C[C:1]1=C=[CH:2]C[CH:3](N)[S:4]1 → C[C:1]#C[CH2:2]C[C:3](N)=[S:4] (rearrangement): broken C1–S4, C3–H5; formed C2–H5; barrier 49.9 kcal/mol   reaction energy -20.7 kcal/mol

C[C:1]1=C=CC[CH:2](N)[S:3]1 → C[CH:1]=C=CC[C:2](N)=[S:3] (rearrangement): broken C1–S3, C2–H4; formed C1–H4; barrier 58.4 kcal/mol   reaction energy -18.4 kcal/mol

CC1=C=C[CH2:1]C([NH2:2])S1 → CC1=[C-]C=[CH:1]C([NH3+:2])S1 ([1,3] hydrogen shift): broken C1–H3; formed N2–H3; barrier 58.8 kcal/mol   reaction energy 36.4 kcal/mol